Loss of isocyanic acid, calculated (electronic energies, gas phase; closed-shell steps only; ±0.6 kcal/mol)

barrier in kcal/mol
NC(=O)N1COCO1 → C1NOCO1.N=C=O: 78.9
CCC(NCC=O)OC#N → CC/C=N/CC=O.N=C=O: 8.4
N#CO[C@@H](CO)[C@H](N)Br → N/C(Br)=C\CO.N=C=O: 40.2
C=C(CC(=N)O)SCl → C=C(C)SCl.N=C=O: 42.5
N#COC1CCC1 → C1=CCC1.N=C=O: 37.6
C/C=C/SNC(N)=O → C/C=C/SN.N=C=O: 54.3
C/C=C/SNC(N)=O → CC(N)C=S.N=C=O: 55.4
C=C(F)C(C)(Cl)C(=N)O → C/C(F)=C(\C)Cl.N=C=O: 48.8
C[C@@]1(C(N)=O)C([SiH3])=C[C@@]1(C)O → CC1=C([SiH3])CC1(C)O.N=C=O: 65.1